Calculated relative energies of isomers, kcal/mol (gas phase, electronic energies; best shapes found; ±0.6 kcal/mol)

isomer,energy
CCOC(=O)OC(C)/C=N\C,0
C=N[C@H]1[C@@H](C)O[C@]1(O)OCC,23
C=COC(O)(/C=N/C)OCC,27

---

isomer,energy
CC(F)=C=CCl,0
CC1=CC1(F)Cl,8
CC1=C(F)C1Cl,16
CC1(Cl)C=C1F,19

---

isomer,energy
CN(C)/C=C(\F)C=O,0
CN1CC1/C(F)=C\O,16
CN1CC1/C(F)=C/O,19
CN(C)C1OC=C1F,31
CN(C)[C]C(F)C=O,36

---

isomer,energy
C=C[Si@@](C)(F)[C@@H](O)F,0
C[Si@]1(CCF)O[C@H]1F,38
C[Si@]1([C@@H](O)F)C[C@@H]1F,70